Lowest calculated barriers found (gas phase, electronic energies; products apart; closed-shell steps only; from a machine-learned potential)

# COC[C@@H]1O[C@H]1S(C)(=O)=O
1. CO/C=C/C(O)S(C)(=O)=O; activation energy 259 ± 3 kJ/mol, energy change -77 ± 3 kJ/mol
2. COCC(C=O)S(C)(=O)=O; activation energy 263 ± 9 kJ/mol, energy change -91 ± 3 kJ/mol
3. CO/C=C\C(O)S(C)(=O)=O; activation energy 273 ± 3 kJ/mol, energy change -76 ± 3 kJ/mol
4. COCC(=O)CS(C)(=O)=O; activation energy 273 ± 9 kJ/mol, energy change -113 ± 3 kJ/mol
5. C=S(=O)(O)C1OC1COC; activation energy 276 ± 3 kJ/mol, energy change 200 ± 3 kJ/mol
6. COCC1OC1=S(C)(=O)O; activation energy 286 ± 3 kJ/mol, energy change 240 ± 3 kJ/mol
7. C=C1OC1S(C)(=O)=O.CO; activation energy 334 ± 3 kJ/mol, energy change 108 ± 3 kJ/mol
# CC(=O)[C@@H]1O[C@H]1C1CCC1
1. CC(=O)C(C=O)C1CCC1; activation energy 245 ± 9 kJ/mol, energy change -73 ± 2 kJ/mol